Isomers, calculated energies in eV (gas phase, electronic energies; best shapes found; machine-learned potential, ±0.03 eV)

C[C@H]1CN2[SiH2]N=C[C@@]12C  0.00
C=C1[C@H](C)[C@@H]2CN[SiH2]N12  0.06
C=N[SiH2]/N=C1\CCC1C  0.48
C=N[SiH2]N1CC(C)C1=C  0.67
C=C1[N-][SiH2][N+](=C)CC1C  1.37